Calculated reactions (electronic energies, gas phase; reactants and products apart; closed-shell steps only)

reactant: CC[C@@H:1](SS)[C@H:2]1[NH:3][O:4]1
product: CC[CH:1](SS)[NH:3][CH:2]=[O:4]
bonds: broken C1-C2, N3-O4; formed C1-N3
barrier: 1.62 ± 0.09 eV
reaction energy: -2.70 ± 0.02 eV

reactant: CC[C@@H](SS)[C@H:1]1[NH:2][O:3]1
product: CCC(SS)[C:1]([NH2:2])=[O:3]
bonds: broken C1-H4, N2-O3; formed N2-H4
barrier: 1.73 ± 0.09 eV
reaction energy: -3.06 ± 0.02 eV

reactant: CC[C@@H:1](SS)[C@H:2]1N[O:3]1
product: CC/[C:1](SS)=[CH:2]\N[OH:3]
bonds: broken C1-H4, C2-O3; formed O3-H4
barrier: 2.82 ± 0.02 eV
reaction energy: -0.30 ± 0.02 eV

reactant: CC[C@H:1]([C@H]1NO1)[S:2][SH:3]
product: CC[C:1](C1NO1)=[S:2].[SH2:3]
bonds: broken C1-H4, S2-S3; formed S3-H4
barrier: 3.10 ± 0.02 eV
reaction energy: 0.93 ± 0.02 eV

---

reactant: CS[N:2](C=[CH2:1])[CH:3](CN)[CH3:4]
product: CS/[N:2]=C/[CH3:1].NC[CH:3]=[CH2:4]
bonds: broken N2-C3, C4-H5; formed C1-H5
barrier: 2.46 ± 0.03 eV
reaction energy: 0.66 ± 0.03 eV

reactant: C=C[N:1](C(C)CN)[S:2][CH3:3]
product: C=C[NH:1]C(C)CN.[S:2]=[CH2:3]
bonds: broken N1-S2, C3-H4; formed N1-H4
barrier: 2.50 ± 0.03 eV
reaction energy: 0.74 ± 0.03 eV

reactant: CS[N:2](C=[CH2:1])[CH:3](C)[CH2:4]N
product: C/[CH:3]=[CH:4]\N.CS/[N:2]=C\[CH3:1]
bonds: broken N2-C3, C4-H5; formed C1-H5
barrier: 2.52 ± 0.03 eV
reaction energy: 0.36 ± 0.03 eV

reactant: CS[N:2](C=[CH2:1])[CH:3](CN)[CH3:4]
product: CS/[N:2]=C\[CH3:1].NC[CH:3]=[CH2:4]
bonds: broken N2-C3, C4-H5; formed C1-H5
barrier: 2.54 ± 0.03 eV
reaction energy: 0.64 ± 0.03 eV

reactant: CSN(C(C)C[NH2:3])[CH:2]=[CH2:1]
product: CSN1[C@@H](C)C[NH:3][C@@H:2]1[CH3:1]
bonds: broken N3-H4; formed C1-H4, C2-N3
barrier: 2.58 ± 0.03 eV
reaction energy: -0.57 ± 0.03 eV

reactant: C=C[N:1](SC)[CH:2](C)[CH2:3]N
product: C/[CH:2]=[CH:3]/N.C=C[NH:1]SC
bonds: broken N1-C2, C3-H4; formed N1-H4
barrier: 3.47 ± 0.03 eV
reaction energy: 0.67 ± 0.03 eV

---

reactant: F/[C:3](Cl)=[CH:4]/S.NC[CH2:1][Cl:2]
product: NC[CH2:1][C@:3](F)(Cl)[C@H:4](S)[Cl:2]
bonds: broken C1-Cl2; formed C1-C3, Cl2-C4
barrier: 2.77 ± 0.03 eV
reaction energy: -1.08 ± 0.03 eV

---

reactant: CCC(C)C/C(C=[CH2:1])=C/[OH:2]
product: CCC(C)C/C(C=[O:2])=C/[CH3:1]
bonds: broken O2-H3; formed C1-H3
barrier: 1.03 ± 0.02 eV
reaction energy: -0.42 ± 0.02 eV

reactant: C=C/[C:1](=C\[OH:2])CC(C)CC
product: C=C[C@H:1](C=[O:2])C[C@@H](C)CC
bonds: broken O2-H3; formed C1-H3
barrier: 2.91 ± 0.02 eV
reaction energy: -0.15 ± 0.02 eV